Lowest calculated barriers found (gas phase, electronic energies; reactants and products apart; closed-shell steps only; machine-learned potential, ±0.6 kcal/mol)

C/C=C/C(C)(C#CF)C(C)C
→ C#CC.CC(=C=CF)C(C)C: barrier 57.4 kcal/mol, energy change 19.6 kcal/mol
→ C=CC.CC/C=C(/C)C#CF: barrier 57.5 kcal/mol, energy change 21.1 kcal/mol
→ C=CC.CC/C=C(\C)C#CF: barrier 60.0 kcal/mol, energy change 22.7 kcal/mol
→ CC1=CC(C)(C(C)C)C=C1F: barrier 62.4 kcal/mol, energy change -51.9 kcal/mol
→ C#CF.C=C(/C=C/C)C(C)C: barrier 93.2 kcal/mol, energy change 23.0 kcal/mol

---

C=C=CCOCCN
→ C=CC=C.NCC=O: barrier 44.8 kcal/mol, energy change -10.0 kcal/mol
→ C#CC=C.NCCO: barrier 71.0 kcal/mol, energy change 13.5 kcal/mol
→ C#CCCCN.C=O: barrier 89.6 kcal/mol, energy change 11.4 kcal/mol

---

CB(N)O.CC#CC#N
→ CB(N)O/C(C)=C/C#N: barrier 49.6 kcal/mol, energy change -30.4 kcal/mol
→ CB(N)N=C=C=C(C)O: barrier 56.8 kcal/mol, energy change 10.6 kcal/mol
→ CB(N)OC(C)=C=C=N: barrier 58.7 kcal/mol, energy change 6.5 kcal/mol
→ CC#CC(=N)OB(C)N: barrier 59.0 kcal/mol, energy change -5.7 kcal/mol
→ CC(=C=C=N)CB(N)O: barrier 87.3 kcal/mol, energy change 1.4 kcal/mol